Calculated reaction path (gas phase, electronic energies; ±0.8 kcal/mol)

C[C@@H](F)O[C@@](O)(Cl)SC=C=O → CC(F)OC(=O)SC=C=O.Cl (loss of hydrogen chloride)

Reactant (Å):
C 0.597 1.960 -2.161
C -0.017 1.346 -0.940
F -1.286 1.851 -0.761
O -0.126 -0.037 -1.147
C -0.073 -0.872 -0.047
O -0.254 -2.151 -0.466
Cl 1.599 -0.731 0.715
S -1.361 -0.440 1.170
C -1.068 -1.643 2.391
C -0.294 -1.281 3.401
O 0.372 -0.942 4.281
H 0.032 1.657 -3.040
H 0.576 3.042 -2.073
H 1.626 1.625 -2.259
H 0.537 1.547 -0.025
H 0.423 -2.345 -1.124
H -1.461 -2.645 2.341

Transition state (Å), 16 kcal/mol above it:
C 0.547 1.947 -2.098
C -0.192 1.343 -0.951
F -1.469 1.818 -0.876
O -0.277 -0.073 -1.203
C -0.469 -0.870 -0.197
O -0.121 -2.105 -0.346
Cl 1.994 -0.611 0.653
S -1.471 -0.380 1.125
C -1.116 -1.609 2.289
C -0.076 -1.427 3.098
O 0.784 -1.279 3.843
H 0.031 1.728 -3.029
H 0.598 3.023 -1.954
H 1.553 1.537 -2.122
H 0.296 1.465 0.014
H 0.883 -2.039 -0.331
H -1.673 -2.528 2.342

Product (Å), at -10 kcal/mol:
C 0.322 1.994 -2.164
C -0.354 1.324 -1.009
F -1.683 1.674 -0.975
O -0.261 -0.067 -1.211
C -0.480 -0.931 -0.196
O -0.105 -2.064 -0.283
Cl 2.829 -0.909 0.504
S -1.359 -0.273 1.216
C -1.193 -1.611 2.315
C -0.194 -1.567 3.181
O 0.668 -1.508 3.945
H -0.147 1.671 -3.090
H 0.224 3.072 -2.063
H 1.375 1.725 -2.178
H 0.071 1.585 -0.040
H 1.955 -1.710 0.013
H -1.846 -2.467 2.293

Bond lengths, start to saddle to product (Å; atoms in order): C5–Cl7 1.84, 2.62, 3.38; O6–H16 0.96, 1.01, 2.11; Cl7–H16 2.72, 2.06, 1.28